Lowest calculated barriers found (electronic energies, gas phase; relative to separate molecules; ±3 kJ/mol)

COC1=CC(=O)OC1=O.Oc1ccccc1
1. CO[C@@]1([C@H]2C=CC=CC2=O)CC(=O)OC1=O; Ea = 151 kJ/mol   energy change 3 kJ/mol
O=C1C=C(O)C(=O)O1.Oc1ccccc1
1. O=C1OC(=O)[C@@]2(O)[C@H]3C=C[C@](O)(C=C3)[C@@H]12; Ea = 146 kJ/mol   energy change 27 kJ/mol
2. O=C1OC(=O)[C@@H]([C@H]2C=CC=C(O)C2)C1=O; Ea = 173 kJ/mol   energy change 50 kJ/mol
3. O=C1OC(=O)[C@@H]([C@@H]2C=CC=C(O)C2)C1=O; Ea = 179 kJ/mol   energy change 54 kJ/mol
C=P.NCC1=CC(=O)OC1=O
1. NCC12C=C(OPC1)OC2=O; Ea = 165 kJ/mol   energy change 81 kJ/mol
2. NCC1=CC(=O)OPCC1=O; Ea = 173 kJ/mol   energy change -99 kJ/mol
3. NCC1=C2OCPC1C(=O)O2; Ea = 179 kJ/mol   energy change 148 kJ/mol
4. C=POC1OC(=O)C=C1CN; Ea = 209 kJ/mol   energy change -70 kJ/mol
5. CPOC1=C=C(CN)C(=O)O1; Ea = 213 kJ/mol   energy change 127 kJ/mol
6. C=POC(=O)/C(=C\C=O)CN; Ea = 213 kJ/mol   energy change -26 kJ/mol